Loss of acetaldehyde, calculated barrier (gas phase, no zero-point energy; closed-shell steps only; from a machine-learned potential)

barrier in kcal/mol
- C=CO[C@@H](C)[C@H](Cl)C(=C)OC → C=CC(Cl)C(=C)OC.CC=O: 52.1 ± 0.8
- C=COC(C)(C)N → C=C(C)N.CC=O: 39.2 ± 0.5
- CCOC(F)(Cl)/C(C)=C(\C)N → C/C(=C(/F)Cl)C(C)N.CC=O: 59.5 ± 0.8
- CCOCSC → CC=O.CSC: 75.4 ± 0.4
- CC[C@@H](/C(N)=C/N)[C@@H](C)O → CC=O.CCC/C(N)=C/N: 94.7 ± 0.7
- C=COC(C)(C)C#CC → C=C(C)C#CC.CC=O: 43.7 ± 0.4